Computed reactions and barriers (gas phase, no zero-point energy; relative to separate molecules; products in contact; closed-shell steps only)

CC(=S)OC[SH:3].COC(C)=[C:2]=[CH2:1]>>CO/C(C)=[CH:2]\[CH2:1][S:3]COC(C)=S
broken S3–H4; formed C1–S3, C2–H4
barrier 137 ± 9 kJ/mol, energy change -136 ± 4 kJ/mol

BrC1O[NH:2]1.COSC#[C:1]Cl>>BrC1O[N-:2]1.CO[S+]=C=[CH:1]Cl
broken N2–H3; formed C1–H3
barrier 152 ± 9 kJ/mol, energy change +120 ± 9 kJ/mol

C1N2[N:2]([CH2:1]1)[O:3]2.C=CC#CN=[NH:4]>>C1N([O-:3])[N:2]=[CH:1]1.C=CC#CN=[NH2+:4]
broken C1–H5, N2–O3; formed H5–N4
barrier 181 ± 9 kJ/mol, energy change -97 ± 9 kJ/mol